Isomers, calculated energies in kcal/mol (electronic energies, gas phase; best shapes found; ±0.6 kcal/mol)

isomer,energy
CCC1C=NBO1,0.0
CCC1[C]NBO1,23.4
BOC(C#N)CC,24.1

isomer,energy
CC1(C)CC(O)[SiH2]C1=N,0.0
C[C@@]12C[C@H](O)[SiH2][C@]1(N)C2,10.2
CC1(C)CC1(N)[SiH2]C=O,20.7